Isomers, calculated energies in kcal/mol (gas phase, electronic energies; best shapes found)

isomer,energy
C=C=C(F)C(C)(C)C#N,0.0
C#CC1(F)C(=N)C1(C)C,39.6 ± 0.6
CC(C)=C=NCC#CF,46.2 ± 0.6
CC1(C)C2=NCC2=C1F,60.4 ± 0.7

---

isomer,energy
CCCSCOC=O,0.0
CC[C@@H]1SCO[C@H]1O,1.5 ± 0.6
CCC(C=O)SCO,8.9 ± 0.6

---

isomer,energy
C[C@@]12C=NC[C@@H]1C2(F)F,0.0
C=N/C=C/C(C)=C(F)F,7.9 ± 0.7
C=N[C@@H]1C(=C(F)F)[C@@H]1C,33.4 ± 0.6
C=N[C@@H]1[C@@H]2C(F)(F)[C@]12C,33.9 ± 0.6

---

isomer,energy
C1=CN2CCC(C2)[SiH2]1,0.0
C=C=NCCC(=C)[SiH3],35.1 ± 0.6
C=C=NCC([SiH3])C=C,36.5 ± 0.6
C#CN1CCC([SiH3])C1,39.5 ± 0.6
C#CNCCC(=C)[SiH3],50.3 ± 0.6
[SiH3]C1CCN2C=C2C1,67.2 ± 0.6

---

isomer,energy
OC[C@@H]1OC=C[C@H]1O,0.0
OC1[C@@H]2CO[C@H]1CO2,2.1 ± 0.3
O=CC1COCCO1,4.1 ± 0.3
O[C@H]1OC[C@@H]2OC[C@@H]21,4.9 ± 0.3

---

isomer,energy
CN1C(=O)[C@@H](N)C[C@]1(C)S,0.0
C=C(S)CC(N)C(=O)NC,16.5 ± 0.7
CN[C@@H]1OCC(=S)C[C@@H]1N,32.7 ± 0.7
C=C(S)CC(N)/C(O)=N\C,34.6 ± 0.7
C=C(S)C/C(N)=C(/[O-])[NH2+]C,58.1 ± 0.7

---

isomer,energy
Cc1nc(Br)cn1C,0.0
Cc1ncc(Br)n1C,0.7 ± 0.6
Cn1[c-][n+](C)cc1Br,35.0 ± 0.6
[C-]#[N+]C(C)(Br)/C=N/C,41.3 ± 0.6
C/N=C1\C=C(Br)N1C,52.9 ± 0.6
C/N=C1\C(Br)=CN1C,55.7 ± 0.6
CC#[N+][CH-]/C(Br)=N/C,56.2 ± 0.6

---

isomer,energy
C[C@@H]1OC(=C=S)C[C@@]1(C)N,0.0
C=C(C=S)OC(C)C(C)=N,1.9 ± 0.7
CC(=O)C(C)(N)CC#CS,3.3 ± 0.7
CC(=N)C(C)OC(C)=C=S,11.1 ± 0.7

---

isomer,energy
CC1=COSC(O)C1,0.0
C=C(C)COSC=O,7.2 ± 0.6
C[C@@]12COS[C@@H](C1)O2,12.9 ± 0.6
CC12C[CH-][S+](OC1)O2,28.8 ± 0.6
CC(/C=[O+]\[S-])CC=O,29.6 ± 0.6
CC1(COS)C=CO1,36.2 ± 0.6

---

isomer,energy
C=C(C)CSC(=O)CCl,0.0
CC1(C)CS/C(=C\Cl)O1,0.1 ± 0.6
CC1(C)CSC(Cl)=CO1,1.9 ± 0.6
C=C(C)CS/C(O)=C\Cl,18.2 ± 0.6